Calculated reactions (electronic energies, gas phase; relative to separate molecules; from a machine-learned potential, ±0.03 eV)

reactant: CC/[N:1]=[CH:2]/CO.C[C:3]1=C([NH2:4])P1
product: CC[NH:1][C@H:2](CO)[C@:3]1(C)PC1=[NH:4]
bonds: broken N4-H5; formed N1-H5, C2-C3
reaction energy: -0.96 eV
barrier: 0.91 eV

reactant: CC/[N:1]=[CH:2]/CO.CC1=[C:3](N)[PH:4]1
product: CC[N:1]([CH2:2]CO)[C:3]1(N)C(C)=[P:4]1
bonds: broken P4-H5; formed N1-C3, C2-H5
reaction energy: -0.71 eV
barrier: 1.01 eV